Calculated barriers (gas phase, electronic energies; relative to separate molecules)

Reactions of C#N.N#CCCN=C=S
→ N=CN=C=CCN=C=S: activation energy 189 ± 3 kJ/mol  (addition)
→ N#CC/C=N/C(=S)C=N: activation energy 193 ± 3 kJ/mol  (addition)
→ N#CC/C=N\C(=S)C=N: activation energy 193 ± 3 kJ/mol  (addition)
→ N#CCC/N=C(/S)C#N: activation energy 214 ± 3 kJ/mol  (addition)
→ C=NC(=S)/N=C/CC#N: activation energy 222 ± 3 kJ/mol  (addition)
→ [C-]#[N+]C(=N)CCN=C=S: activation energy 260 ± 3 kJ/mol  (addition)

---

Reactions of C#N.Nc1ccc(CN=C=S)cc1
→ N=CC1C=C(CN=C=S)C=CC1=N: activation energy 163 ± 4 kJ/mol  (addition)
→ N[C@@]12C=C[C@@](CN=C=S)(C=C1)C=N2: activation energy 169 ± 4 kJ/mol  ([4+2] cycloaddition)
→ N=CC(=S)/N=C\c1ccc(N)cc1: activation energy 186 ± 4 kJ/mol  (addition)
→ N#C[C@@]1(N)C=C[C@H](CN=C=S)C=C1: activation energy 223 ± 4 kJ/mol  (addition)
→ N#C[C@@]1(CN=C=S)C=C[C@H](N)C=C1: activation energy 232 ± 4 kJ/mol  (addition)
→ C=NC1C=C(CN=C=S)C=CC1=N: activation energy 236 ± 4 kJ/mol  (addition)

---

Reactions of C#N.CCN=C=S
→ C/C=N\C(=S)C=N: activation energy 187 ± 2 kJ/mol  (addition)
→ CC/N=C(/S)C#N: activation energy 214 ± 2 kJ/mol  (addition)
→ N#CS.[C-]#[N+]CC: activation energy 291 ± 2 kJ/mol

---

Reactions of C#N.CN=C=S
→ C=NC(=S)C=N: activation energy 194 ± 2 kJ/mol  (addition)
→ C/N=C1\N=CS1: activation energy 199 ± 2 kJ/mol  ([2+2] cycloaddition)
→ C/N=C(/S)C#N: activation energy 215 ± 2 kJ/mol  (addition)
→ C=NC(=S)N=C: activation energy 224 ± 2 kJ/mol  (addition)
→ N=CSC1=NC1: activation energy 279 ± 2 kJ/mol
→ C/N=C\SC#N: activation energy 322 ± 2 kJ/mol

---

Reactions of C#N.S=C=NCCl
→ N=CC(=S)/N=C\Cl: activation energy 186 ± 2 kJ/mol  (addition)
→ N=CC(=S)/N=C/Cl: activation energy 191 ± 2 kJ/mol  (addition)
→ C=NC(=S)/N=C\Cl: activation energy 202 ± 2 kJ/mol
→ ClC/N=C1\N=CS1: activation energy 203 ± 2 kJ/mol  ([2+2] cycloaddition)

---

Reactions of C#N.S=C=NCBr
→ N=CC(=S)/N=C\Br: activation energy 184 ± 2 kJ/mol  (addition)
→ C=NC(=S)/N=C\Br: activation energy 186 ± 2 kJ/mol
→ BrC/N=C1\N=CS1: activation energy 203 ± 2 kJ/mol  ([2+2] cycloaddition)
→ N#C/C(S)=N\CBr: activation energy 230 ± 2 kJ/mol  (addition)

---

Reactions of C#N.FC(F)CN=C=S
→ N=CC(=S)/N=C/C(F)F: activation energy 196 ± 3 kJ/mol  (addition)
→ N=CC(=S)/N=C\C(F)F: activation energy 197 ± 3 kJ/mol  (addition)
→ N#C/C(S)=N\CC(F)F: activation energy 221 ± 3 kJ/mol  (addition)
→ FC(F)C/N=C1\N=CS1: activation energy 223 ± 3 kJ/mol  ([2+2] cycloaddition)
→ C=NC(=S)/N=C/C(F)F: activation energy 225 ± 3 kJ/mol  (addition)
→ C=NC(=S)/N=C\C(F)F: activation energy 231 ± 3 kJ/mol  (addition)
→ F/C=N\C(F)CN=C=S: activation energy 349 ± 3 kJ/mol

---

Reactions of C#N.CP(C)CN=C=S
→ CP(C)/C=N\C(=S)C=N: activation energy 185 ± 3 kJ/mol  (addition)
→ C=NC(=S)/N=C\P(C)C: activation energy 215 ± 3 kJ/mol  (addition)
→ CP(C)C(C=N)N=C=S: activation energy 378 ± 3 kJ/mol  (addition)
→ CP(CC=N)CN=C=S: activation energy 398 ± 3 kJ/mol  (addition)

---

Reactions of F.N#CCN=C=S
→ N#CCNC(F)=S: activation energy 160 ± 2 kJ/mol  (addition)
→ N#CC/N=C(\F)S: activation energy 166 ± 2 kJ/mol  (addition)
→ N=C(F)CN=C=S: activation energy 197 ± 2 kJ/mol  (addition)

---

Reactions of CS(=O)CN=C=S.F
→ CS(=O)CNC(F)=S: activation energy 161 ± 2 kJ/mol  (addition)
→ CS(=O)C/N=C(\F)S: activation energy 175 ± 2 kJ/mol  (addition)

---

Reactions of F.S=C=NCBr
→ F/C(S)=N\CBr: activation energy 171 ± 2 kJ/mol  (addition)

---

Reactions of CN=C=S.F
→ CNC(F)=S: activation energy 155 ± 2 kJ/mol  (addition)
→ C/N=C(\F)S: activation energy 163 ± 2 kJ/mol  (addition)